Computed reactions, easiest found (gas phase, electronic energies; reactants and products apart; closed-shell steps only; from a machine-learned potential)

reactant: CC1(O)CC2=C1CC2
product: C=C1CC/C1=C(/C)O
reaction energy: -1.84 ± 0.01 eV
barrier: 1.00 ± 0.01 eV

reactant: CC1(O)CC2=C1CC2
product: C=C1CC(C)(O)C1=C
reaction energy: -1.71 ± 0.01 eV
barrier: 1.27 ± 0.01 eV

reactant: CC1(O)CC2=C1CC2
product: C=C1CC/C1=C(\C)O
reaction energy: -1.86 ± 0.02 eV
barrier: 1.31 ± 0.01 eV

* * *

reactant: C=CC(C)/C(C)=C/CC
product: C/C=C/[C@]1(C)[C@H](C)[C@@H]1C
reaction energy: 0.15 ± 0.02 eV
barrier: 2.44 ± 0.02 eV

reactant: C=CC(C)/C(C)=C/CC
product: C=C1[C@@H](CC)CC[C@H]1C
reaction energy: -0.74 ± 0.02 eV
barrier: 2.90 ± 0.09 eV

reactant: C=CC(C)/C(C)=C/CC
product: CC/C=C(\C)C1(C)CC1
reaction energy: 0.17 ± 0.02 eV
barrier: 2.99 ± 0.02 eV

reactant: C=CC(C)/C(C)=C/CC
product: C/C=C\C.CC#CCC
reaction energy: 1.35 ± 0.02 eV
barrier: 3.00 ± 0.02 eV

reactant: C=CC(C)/C(C)=C/CC
product: C#C.C/C=C(\C)CCC
reaction energy: 1.64 ± 0.02 eV
barrier: 3.10 ± 0.02 eV

reactant: C=CC(C)/C(C)=C/CC
product: C/C=C\CC.C=C=CC
reaction energy: 1.52 ± 0.02 eV
barrier: 4.05 ± 0.09 eV

* * *

reactant: C/C=C(/C=C/O)SC(C)Cl
product: C=CCl.CCC(=S)/C=C/O
reaction energy: 0.90 ± 0.03 eV
barrier: 2.18 ± 0.03 eV

reactant: C/C=C(/C=C/O)SC(C)Cl
product: CC(=S)Cl.CC=C=CCO
reaction energy: 1.63 ± 0.03 eV
barrier: 2.73 ± 0.03 eV

reactant: C/C=C(/C=C/O)SC(C)Cl
product: C=C/C(=C\CO)SC(C)Cl
reaction energy: 0.38 ± 0.03 eV
barrier: 3.12 ± 0.03 eV

reactant: C/C=C(/C=C/O)SC(C)Cl
product: C[C@@H]1C[C@H](Cl)S/C1=C/CO
reaction energy: -0.46 ± 0.03 eV
barrier: 3.43 ± 0.09 eV

reactant: C/C=C(/C=C/O)SC(C)Cl
product: C/C=C1/C[C@@H](O)[C@@](C)(Cl)S1
reaction energy: -0.88 ± 0.03 eV
barrier: 3.93 ± 0.03 eV

* * *

reactant: CNC(=N)C(N)C#CO
product: CNC#N.NC=C=CO
reaction energy: 0.46 ± 0.03 eV
barrier: 2.13 ± 0.03 eV

reactant: CNC(=N)C(N)C#CO
product: CNC(=N)C(N)C=C=O
reaction energy: -1.33 ± 0.03 eV
barrier: 2.72 ± 0.03 eV

reactant: CNC(=N)C(N)C#CO
product: CNC1=N[C@@H](O)[C-]2[NH2+][C@@H]12
reaction energy: 1.09 ± 0.03 eV
barrier: 2.94 ± 0.09 eV

* * *

reactant: FC/C=N\C=S.O=CCC1=NC1
product: O=C(CC1=NC1)C(CF)/N=C\S
reaction energy: -1.18 ± 0.04 eV
barrier: 1.21 ± 0.04 eV

* * *

reactant: OC(=S)C1=C(O)OC=CO1
product: O.O=C1OC=COC1=C=S
reaction energy: 1.03 ± 0.03 eV
barrier: 1.31 ± 0.03 eV

reactant: OC(=S)C1=C(O)OC=CO1
product: O=C(S)C1=C(O)OC=CO1
reaction energy: -0.09 ± 0.03 eV
barrier: 1.67 ± 0.03 eV

reactant: OC(=S)C1=C(O)OC=CO1
product: O=C1OC=COC1C(O)=S
reaction energy: -0.30 ± 0.03 eV
barrier: 2.54 ± 0.03 eV

reactant: OC(=S)C1=C(O)OC=CO1
product: O=C=C(O/C=C\O)C(O)=S
reaction energy: 0.85 ± 0.03 eV
barrier: 2.59 ± 0.03 eV

reactant: OC(=S)C1=C(O)OC=CO1
product: O=C=S.OC1=COC=CO1
reaction energy: 0.21 ± 0.03 eV
barrier: 2.92 ± 0.03 eV

reactant: OC(=S)C1=C(O)OC=CO1
product: C#C.O=C(O)C(=O)C(O)=S
reaction energy: 1.05 ± 0.03 eV
barrier: 3.04 ± 0.09 eV